Computed activation energies (gas phase, no zero-point energy; relative to separate molecules; ±0.8 kcal/mol)

{
 "reactant": "ClC1=CCC1.Nc1ccccc1",
 "reactions_kcal_mol": [
  {
   "product": "N[C@@]12C=C[C@@H](C=C1)[C@]1(Cl)CC[C@H]21",
   "barrier": 35.2,
   "type": "[4+2] cycloaddition"
  },
  {
   "product": "N=C1C=CC=CC1C1(Cl)CCC1",
   "barrier": 39.8,
   "type": "addition"
  },
  {
   "product": "N=C1C=CC=C[C@H]1[C@H]1CC[C@@H]1Cl",
   "barrier": 44.2,
   "type": "addition"
  },
  {
   "product": "NC1=CC=C[C@H]([C@]2(Cl)C=CC2)C1",
   "barrier": 52.0,
   "type": "addition"
  },
  {
   "product": "NC1=CC[C@H]([C@@H]2CC=C2Cl)C=C1",
   "barrier": 52.2,
   "type": "addition"
  },
  {
   "product": "N[C@H]1C=CC=C[C@@H]1[C@@]1(Cl)C=CC1",
   "barrier": 54.8,
   "type": "addition"
  },
  {
   "product": "N[C@]1([C@@H]2CC=C2Cl)C=CC=CC1",
   "barrier": 55.3,
   "type": "addition"
  }
 ]
}